[1,3] shift of a group, calculated barrier and reaction energy (gas phase, electronic energies; closed-shell steps only; machine-learned potential)

(barrier, reaction energy; kJ/mol)
- COOc1ccco1 → COC1C=COC1=O: 14 ± 1, -263 ± 1
- Cl[C@]12N=N[C@H]1O2 → ClC1=NN2OC12: 102 ± 9, 50 ± 2
- CC1=CC1C(O)=C=S → CC1=CC=C(O)C1=S: 110 ± 2, -267 ± 2
- COC(=O)C[SiH3] → C=C(OC)O[SiH3]: 143 ± 2, 17 ± 2
- O=C(CB(O)O)OCC(F)F → C=C(OCC(F)F)OB(O)O: 152 ± 3, 9 ± 3
- CSSCC1=C(C)C1 → C=C1CC1(C)SSC: 152 ± 3, -53 ± 2
- COC(=O)CS(C)=O → [CH2-][S+](C)OC(=O)OC: 223 ± 2, 85 ± 2
- O=C(O)c1ccc(N[N+](=O)[O-])o1 → N=[N+]([O-])Oc1ccc(C(=O)O)o1: 272 ± 4, 46 ± 4
- COC(=O)c1ccc(N[N+](=O)[O-])o1 → COC(=O)c1ccc(O[N+](=N)[O-])o1: 275 ± 4, 45 ± 4
- CSc1ccc(N[N+](=O)[O-])o1 → CSc1ccc(O[N+](=N)[O-])o1: 287 ± 3, 63 ± 3
- C[Si](C)(C)c1ccc(CO)o1 → C=C1OC([Si](C)(C)C)=CC1O: 290 ± 3, 64 ± 3
- Fc1ccco1 → O=C(F)C1C=C1: 292 ± 9, 115 ± 2
- CC1C=CCN1CO → C/C=C\C1CN1CO: 315 ± 9, 95 ± 2
- O=C(CN[N+](=O)[O-])OCF → N=[N+]([O-])OCC(=O)OCF: 323 ± 3, 70 ± 3
- C#CCC(=O)OCCOC → C=C=CC(=O)OCCOC: 345 ± 2, -13 ± 2